Calculated reaction energies (electronic energies, gas phase; reactants and products apart; closed-shell steps only; ±0.04 eV)

reactant: CCC(F)(S)[SH:1].O=[CH:2][C@H:3]1[C@H]2P[C@H]21
product: CCC(F)(S)[S:1][CH:2]=O.P1[C@H]2[C@@H]1[CH2:3]2
bonds: broken S1–H4, C2–C3; formed S1–C2, H4–C3
reaction energy: -0.05 eV